Isomers, calculated energies in kcal/mol (gas phase, no zero-point energy; best shapes found; machine-learned potential)

CC1(S)CCOC1  0.0
CC1(CO)CCS1  2.9 ± 0.5
C/C(=C/O)CCS  4.4 ± 0.5
C/C(=C\O)CCS  5.9 ± 0.5
C=C(CO)CCS  10.4 ± 0.5
C=C(C)CCSO  15.1 ± 0.5

O/C=[NH+]\[S-]  0.0
O/C=N/S  0.8 ± 2.0
C=NSO  13.0 ± 2.0
OCN=S  24.7 ± 2.0
[O-]C[NH+]=S  54.6 ± 2.0
SN1CO1  57.0 ± 2.0